Calculated barriers (electronic energies, gas phase; ±0.7 kcal/mol)

Start: CCC(F)=C=NC1=NCC1

| product | barrier (kcal/mol) | kind |
|---|---|---|
| C=NC(=C)N=C=C(F)CC | 36.0 | ring opening |
| FC1(/C=N/C2=NCC2)CC1 | 49.0 |  |
| CC[C@H](F)C1=N[C@@]12CC=N2 | 68.6 |  |
| CC/C(F)=C\N=C1\CC=N1 | 78.3 | [1,5] hydrogen shift |